Calculated relative energies of isomers, kcal/mol (gas phase, no zero-point energy; best shapes found; ±0.7 kcal/mol)

| isomer | energy |
|---|---|
| C=C(CC)C(=O)Br | 0.0 |
| C=C(CBr)C(C)=O | 4.3 |
| CC/C(C=O)=C\Br | 8.1 |
| CCC(=C=O)CBr | 11.1 |
| O=CC1(CBr)CC1 | 14.7 |
| OC1=C(CBr)CC1 | 21.9 |

| isomer | energy |
|---|---|
| CC1=C2C(=O)S[C@H]2[C@]1(N)CF | 0.0 |
| C[C@]12SC(=O)C1=C[C@]2(N)CF | 4.5 |
| CC(=C=C=O)C(N)(C=S)CF | 5.6 |
| C[C@]12S[C@H](C1=C=O)[C@]2(N)CF | 22.8 |

| isomer | energy |
|---|---|
| CC1(O)NN=CC1=C=O | 0.0 |
| CC(=O)C(=C=O)/C=N\N | 2.7 |
| C/C(O)=[NH+]/N=C\C#C[O-] | 19.0 |

| isomer | energy |
|---|---|
| O[SiH](CF)CC1=CC=CC1 | 0.0 |
| O[Si]1(CF)CC#CCCC1 | 16.8 |
| C=CCC#CC[SiH](F)CO | 20.9 |
| C=CCC#CC[SiH](O)CF | 31.9 |

| isomer | energy |
|---|---|
| O=C1C=C(F)CCC1O | 0.0 |
| O=C1C[C@]2(F)CC[C@H]1O2 | 1.5 |
| O=C1CC(F)=CCC1O | 5.1 |
| O=CCC1(F)CC=CO1 | 14.1 |
| OC1=C[C@]2(F)CC[C@H]1O2 | 18.9 |
| OC1=C2CCC(F)(C1)O2 | 55.6 |

| isomer | energy |
|---|---|
| CC1(C)OCC[C@@H](Br)[C@]1(C)N | 0.0 |
| CC1(C)OCC[C@](C)(Br)[C@H]1N | 1.1 |
| CC(Br)CCOC(C)(C)C=N | 16.0 |
| C=C[C@](C)(Br)[C@@H](N)C(C)(C)O | 16.0 |
| CC(C)=C(N)C(C)(Br)CCO | 17.9 |
| CC(C)OCCC(C)(Br)C=N | 18.0 |